Computed reactions and barriers (gas phase, electronic energies; products apart; closed-shell steps only; machine-learned potential)

reactant: CC(=[CH2:1])[S:2][NH:3][CH2:4]C
product: CC([CH3:1])=[S:2].C[CH:4]=[NH:3]
bonds: broken S2–N3, C4–H5; formed C1–H5
barrier: 1.70 ± 0.02 eV
reaction energy: 0.18 ± 0.02 eV

reactant: CC[NH:2]SC(C)=[CH2:1]
product: CC[N:2]=S=C(C)[CH3:1]
bonds: broken N2–H3; formed C1–H3
barrier: 3.19 ± 0.02 eV
reaction energy: 0.77 ± 0.02 eV

reactant: C=C(C)S[NH:1][CH2:2][CH3:3]
product: C=C(C)S[NH2:1].[CH2:2]=[CH2:3]
bonds: broken N1–C2, C3–H4; formed N1–H4
barrier: 3.35 ± 0.02 eV
reaction energy: 0.90 ± 0.02 eV

* * *

reactant: C[C@@H]1C[O:1][CH2:2][C@@H:3](C)[PH:4]1
product: CC1C[O:1][PH:4]1.C[CH:3]=[CH2:2]
bonds: broken O1–C2, C3–P4; formed O1–P4
barrier: 3.00 ± 0.02 eV
reaction energy: 1.21 ± 0.03 eV

reactant: C[C@@H]1C[O:1][CH2:2][C@@H:3](C)P1
product: CC(C[OH:1])P[C:3](C)=[CH2:2]
bonds: broken O1–C2, C3–H4; formed O1–H4
barrier: 3.35 ± 0.02 eV
reaction energy: 0.53 ± 0.02 eV

reactant: C[C@@H]1C[O:1][CH2:2][C@@H:3]([CH3:4])P1
product: C[C@@H]1C[O:1][C@@H:3]([CH2:2][CH3:4])P1
bonds: broken O1–C2, C3–C4; formed O1–C3, C2–C4
barrier: 4.55 ± 0.03 eV
reaction energy: 0.06 ± 0.02 eV

* * *

reactant: CC1=C(F)[O:1][CH2:2]C1=[NH:3]
product: C/C(C(F)=[O:1])=C1/[CH2:2][NH:3]1
bonds: broken O1–C2; formed C2–N3
barrier: 2.00 ± 0.02 eV
reaction energy: 0.62 ± 0.02 eV

reactant: C[C:1]1=C(F)[O:2][CH2:3]C1=N
product: C[C:1]1(C(F)=[O:2])C(=N)[CH2:3]1
bonds: broken O2–C3; formed C1–C3
barrier: 2.50 ± 0.09 eV
reaction energy: 0.49 ± 0.02 eV

reactant: CC1=C(F)O[CH2:1]C1=[NH:2]
product: Cc1c(F)o[cH:1]c1[NH2:2]
bonds: broken C1–H3; formed N2–H3
barrier: 3.07 ± 0.02 eV
reaction energy: -0.01 ± 0.02 eV

reactant: C[C:1]1=C(F)O[CH2:2]C1=N
product: C[CH:1]1C(=N)[CH-:2][O+]=C1F
bonds: broken C2–H3; formed C1–H3
barrier: 3.36 ± 0.03 eV
reaction energy: 2.20 ± 0.09 eV

reactant: CC1=C(F)O[CH2:1][C:2]1=[NH:3]
product: C/C(=C(\F)O[CH3:1])[C:2]#[N:3]
bonds: broken C1–C2, N3–H4; formed C1–H4
barrier: 4.27 ± 0.02 eV
reaction energy: 0.32 ± 0.02 eV

reactant: C[C:1]1=C(F)OC[C:2]1=[NH:3]
product: C/[CH:1]=C(\F)OC[C:2]#[N:3]
bonds: broken C1–C2, N3–H4; formed C1–H4
barrier: 4.60 ± 0.03 eV
reaction energy: 0.58 ± 0.02 eV

* * *

reactant: O=CC[N:3](C1=[CH:4]CCO1)[O:2][CH3:1]
product: O=CC/[N:3]=C1/OCC[CH2:4]1.[CH2:1]=[O:2]
bonds: broken C1–H5, O2–N3; formed C4–H5
barrier: 1.41 ± 0.04 eV
reaction energy: -1.37 ± 0.03 eV

reactant: CON(CC=O)C1=[CH:1]C[CH2:2][O:3]1
product: CON(CC=O)C([CH:1]1C[CH2:2]1)=[O:3]
bonds: broken C2–O3; formed C1–C2
barrier: 2.26 ± 0.03 eV
reaction energy: -0.40 ± 0.03 eV

reactant: C[O:1][N:2](C1=CCCO1)[CH2:3]C=O
product: C[OH:1].O=C/[CH:3]=[N:2]\C1=CCCO1
bonds: broken O1–N2, C3–H4; formed O1–H4
barrier: 2.37 ± 0.03 eV
reaction energy: -0.77 ± 0.03 eV

reactant: C[O:1][N:2](C1=CCCO1)[CH2:3][CH:4]=O
product: C1=C([N:2]=[CH2:3])OCC1.C[O:1][CH:4]=O
bonds: broken O1–N2, C3–C4; formed O1–C4
barrier: 2.37 ± 0.03 eV
reaction energy: -1.43 ± 0.03 eV

reactant: C[O:1][N:2](C1=CCCO1)[CH2:3]C=O
product: C[OH:1].O=C/[CH:3]=[N:2]/C1=CCCO1
bonds: broken O1–N2, C3–H4; formed O1–H4
barrier: 2.45 ± 0.03 eV
reaction energy: -1.01 ± 0.03 eV

reactant: CON(CC=O)C1=C[CH2:1][CH2:2][O:3]1
product: CON(CC=O)C(/C=[CH:1]\[CH3:2])=[O:3]
bonds: broken C1–H4, C2–O3; formed C2–H4
barrier: 2.75 ± 0.03 eV
reaction energy: -0.60 ± 0.03 eV

* * *

reactant: C[B:1](C)[C:2](C)(C=N)[CH:3]1C[CH2:4]1
product: C[B:1](C)[CH2:4]C/[CH:3]=[C:2](/C)C=N
bonds: broken B1–C2, C3–C4; formed B1–C4
barrier: 0.87 ± 0.03 eV
reaction energy: -0.54 ± 0.03 eV

reactant: CB(C)C(C)(C=N)[CH:1]1[CH2:2][CH2:3]1
product: CB(C)C(C)(C=N)[CH2:1][CH:2]=[CH2:3]
bonds: broken C1–C3, C2–H4; formed C1–H4
barrier: 2.97 ± 0.09 eV
reaction energy: -0.29 ± 0.03 eV

reactant: CB(C)C(C)(C=N)[CH:1]1[CH2:2][CH2:3]1
product: CB(C)C(C)(C=N)[C:1]([CH3:2])=[CH2:3]
bonds: broken C1–H4, C2–C3; formed C2–H4
barrier: 3.18 ± 0.09 eV
reaction energy: -0.35 ± 0.03 eV

reactant: C[B:1](C)[C:2](C=N)([CH3:3])[CH:4]1C[CH2:5]1
product: C[B:1](C)[CH2:3]/[C:2](C=N)=[CH:4]/C[CH3:5]
bonds: broken B1–C2, C3–H6, C4–C5; formed B1–C3, C5–H6
barrier: 3.77 ± 0.09 eV
reaction energy: -0.48 ± 0.03 eV

* * *

reactant: COC(=[CH2:1])[O:2]/[C:3](Br)=[CH:4]/C
product: COC([CH3:1])=[O:2].C[C:4]#[C:3]Br
bonds: broken O2–C3, C4–H5; formed C1–H5
barrier: 2.36 ± 0.03 eV
reaction energy: 0.19 ± 0.03 eV

reactant: CO[C:2](=[CH2:1])[O:3]/C(Br)=[CH:4]/C
product: CO[C:2]#[CH:1].C[CH2:4]C(Br)=[O:3]
bonds: broken C1–H5, C2–O3; formed C4–H5
barrier: 2.44 ± 0.03 eV
reaction energy: 0.98 ± 0.03 eV

reactant: C/C=[C:3](\Br)[O:2]C(OC)=[CH2:1]
product: C/C=[C:3](\Br)[CH2:1]C(OC)=[O:2]
bonds: broken O2–C3; formed C1–C3
barrier: 2.67 ± 0.03 eV
reaction energy: -1.59 ± 0.03 eV

reactant: C=[C:1](OC)[O:2]/[C:3](=C/C)[Br:4]
product: C=[C:1](OC)[Br:4].CC=[C:3]=[O:2]
bonds: broken C1–O2, C3–Br4; formed C1–Br4
barrier: 2.74 ± 0.03 eV
reaction energy: 0.53 ± 0.03 eV

reactant: CO[C:2](O/[C:3](Br)=C/[CH3:4])=[CH2:1]
product: CO[C@@:2]1([CH3:1])O[C@:3]1(Br)C=[CH2:4]
bonds: broken C4–H5; formed C1–H5, C2–C3
barrier: 3.03 ± 0.03 eV
reaction energy: 0.11 ± 0.03 eV